Calculated barriers (gas phase, electronic energies; relative to separate molecules; from a machine-learned potential, ±2 kJ/mol)

reaction, barrier (kJ/mol)
O=CCCCl.P>>OC(P)CCCl  177
O=CCCCl.P>>POCCCCl  262
O=CCCCl.P>>CCCl.O=CP  320